Computed reactions and their energies (electronic energies, gas phase; products apart; closed-shell steps only; machine-learned potential, ±0.7 kcal/mol)

reactant: N[C@H](F)C[C@@H:1]([OH:2])[O:3]/[N:4]=C\O
product: NC(F)C[CH:1]=[O:2].O/C=[NH+:4]\[O-:3]
bonds: broken C1–O3, O2–H5; formed N4–H5
reaction energy: 29 kcal/mol

reactant: O/C=N\O[C@H](O)C[C@H:2]([NH2:1])[F:3]
product: O/C=N\OC(O)C[CH:2]=[NH:1].[FH:3]
bonds: broken N1–H4, C2–F3; formed F3–H4
reaction energy: 18 kcal/mol

reactant: N[C@H:1]([F:2])[CH2:3][C@@H](O)O/N=C\O
product: N/[CH:1]=[CH:3]/C(O)O/N=C\O.[FH:2]
bonds: broken C1–F2, C3–H4; formed F2–H4
reaction energy: 19 kcal/mol

reactant: N[C@H](F)C[C@@H:1]([OH:2])[O:3]/N=C\O
product: NC(F)C[CH:1]=[O:2].O/C=N\[OH:3]
bonds: broken C1–O3, O2–H4; formed O3–H4
reaction energy: 18 kcal/mol

reactant: N[C@H](F)C[C@@H:1]([OH:2])[O:3]/N=[CH:4]\O
product: NC(F)C[CH:1]=[O:2].O[CH2:4]N=[O:3]
bonds: broken C1–O3, O2–H5; formed C4–H5
reaction energy: 40 kcal/mol

---

reactant: B[C:1]1=C(F)[N:2](C)[NH:3]C1
product: B[C:1]1(/C(F)=[N:2]/C)C[NH:3]1
bonds: broken N2–N3; formed C1–N3
reaction energy: -1 kcal/mol

reactant: BC1=[C:1](F)[N:2]([CH3:3])NC1
product: [BH2-]=C1C[NH+]=[N:2][C:1]1(F)[CH3:3]
bonds: broken N2–C3; formed C1–C3
reaction energy: 24 kcal/mol

reactant: BC1=C(F)[N:1]([CH3:2])[NH:3]C1
product: B/C(C[NH2:3])=C(\F)[N:1]=[CH2:2]
bonds: broken N1–N3, C2–H4; formed N3–H4
reaction energy: -7 kcal/mol

---

reactant: C=N[C@@H]1C=C[C@@H:2]([BH2:1])[O:3]C1
product: C=NC1C=C[CH2:2][BH:1][O:3]C1
bonds: broken B1–H4, C2–O3; formed B1–O3, C2–H4
reaction energy: -51 kcal/mol

reactant: C=N[C@@H:3]1C=[CH:2][C@@H]([BH2:1])[O:4]C1
product: C=N[C:3]1=C[C@@H:2]2[C@@H]([BH2-:1]2)[OH+:4]C1
bonds: broken C3–H5; formed B1–C2, O4–H5
reaction energy: 37 kcal/mol

---

reactant: CCO[C@@H:1]1[C@@H](Cl)[C@@:2]1(CC)[CH3:3]
product: CCO[CH2:1]C(Cl)[C:2](CC)=[CH2:3]
bonds: broken C1–C2, C3–H4; formed C1–H4
reaction energy: -6 kcal/mol

reactant: CCO[C@@H:1]1[C@@H:2](Cl)[C@:3]1(C)CC
product: CCO/[C:1]([CH2:2]Cl)=[C:3](/C)CC
bonds: broken C1–H4, C2–C3; formed C2–H4
reaction energy: -9 kcal/mol

reactant: CC[C@@]1(C)[C@H](Cl)[C@H]1[O:3][CH2:2][CH3:1]
product: CC[C@@]1(C)[C@H](Cl)[C@H]1[OH:3].[CH2:1]=[CH2:2]
bonds: broken C1–H4, C2–O3; formed O3–H4
reaction energy: 19 kcal/mol

reactant: CCO[C@H:1]1[C@@](C)(CC)[C@@H:2]1[Cl:3]
product: CCO[C:1]1=[CH:2]C1(C)CC.[ClH:3]
bonds: broken C1–H4, C2–Cl3; formed Cl3–H4
reaction energy: 39 kcal/mol

reactant: CC[C@]1(C)[C@H:2]([O:1]CC)[C@H:3]1Cl
product: CCC1(C)[CH:2]=[C:3]1Cl.CC[OH:1]
bonds: broken O1–C2, C3–H4; formed O1–H4
reaction energy: 42 kcal/mol